Calculated reactions (electronic energies, gas phase; closed-shell steps only)

Start: OCCC(Br)C(F)(F)F
  Br.OC/C=C/C(F)(F)F   barrier 63.2 ± 0.6 kcal/mol  (loss of hydrogen bromide)
  C=CC(Br)C(F)(F)F.O   barrier 70.0 ± 0.6 kcal/mol  (loss of water)
  OCCC(F)C(F)(F)Br   barrier 71.1 ± 0.6 kcal/mol
  F.OCCC(Br)=C(F)F   barrier 78.9 ± 0.6 kcal/mol  (loss of hydrogen fluoride)
  O=CCC(Br)C(F)(F)F.[H][H]   barrier 95.4 ± 0.7 kcal/mol  (loss of hydrogen)
  C=O.CC(Br)C(F)(F)F   barrier 97.4 ± 0.6 kcal/mol  (loss of formaldehyde)

Start: CC#CCCC(Br)c1ccc(F)cc1
  C=C(Br)c1ccc(F)cc1.C=C=CC   barrier 62.5 ± 1.0 kcal/mol
  CC1=C=CC[C@H](Br)[C@H]2C=CC(F)=C[C@H]12   barrier 70.8 ± 1.0 kcal/mol

Start: CCCCCBr
  Br.C=CCCC   barrier 57.4 ± 0.5 kcal/mol  (loss of hydrogen bromide)
  CCCC(C)Br   barrier 66.9 ± 0.5 kcal/mol
  Br.CC1CCC1   barrier 77.4 ± 0.4 kcal/mol  (loss of hydrogen bromide)
  Br.CCC1CC1   barrier 88.7 ± 2.0 kcal/mol  (loss of hydrogen bromide)
  C=CCC.CBr   barrier 111.8 ± 0.4 kcal/mol  (loss of bromomethane)
  CCC/C=C\Br.[H][H]   barrier 113.3 ± 0.4 kcal/mol  (loss of hydrogen)
  C/C=C\CCBr.[H][H]   barrier 123.0 ± 0.4 kcal/mol  (loss of hydrogen)